Easiest computed reactions found for O=C=O, by partner (gas phase, electronic energies; reactants and products apart; closed-shell steps only; from a machine-learned potential)

| partner | products | barrier (kcal/mol) | reaction energy (kcal/mol) |
|---|---|---|---|
| methylenetrimethylphosphorane | CP1(C)(C)CC(=O)O1 | -1.0 ± 0.6 | -13.3 ± 0.6 |
| borane | BOC=O | 11.2 ± 0.3 | -24.6 ± 0.3 |
| dimethylborane | CB(C)OC=O | 16.3 ± 0.4 | -24.4 ± 0.4 |
| nitrone | CN1COC(=O)O1 | 23.2 ± 0.5 | -1.4 ± 0.5 |
| diazomethane | N#N.O=C1CO1 | 23.4 ± 0.4 | -11.4 ± 0.4 |
| nitric acid | O=C(O)O[N+](=O)[O-] | 25.5 ± 0.5 | 14.4 ± 0.5 |
| methyl azide | Cn1nnoc1=O | 34.1 ± 0.5 | 15.8 ± 0.5 |
| 1-methoxybutadiene | COC1C=CCC(=O)O1 | 34.9 ± 0.4 | -0.7 ± 0.4 |
| performic acid | O=COOC(=O)O | 36.1 ± 0.3 | 8.9 ± 0.3 |
| phosphaethene | O=C1CPO1 | 37.3 ± 0.3 | -5.4 ± 0.3 |
| methylamine | CNC(=O)O | 37.8 ± 0.3 | -5.6 ± 0.3 |
| hydrazine | NNC(=O)O | 38.5 ± 0.3 | -5.5 ± 0.3 |
| hydrogen bromide | O=C(O)Br | 39.3 ± 0.3 | 13.5 ± 0.4 |
| cyclopentadiene | O=C1O[C@@H]2C=C[C@H]1C2 | 39.3 ± 0.3 | 14.9 ± 0.3 |
| aniline | N=C1C=CC=CC1C(=O)O | 39.5 ± 0.7 | 30.7 ± 0.7 |
| 2-methoxybutadiene | COC1=CCOC(=O)C1 | 39.9 ± 0.4 | 1.9 ± 0.4 |
| hydrogen chloride | O=C(O)Cl | 42.4 ± 0.3 | 14.2 ± 0.3 |
| silane | O=CO[SiH3] | 43.1 ± 0.3 | -16.8 ± 0.3 |
| hydroxylamine | O=C(O)NO | 43.2 ± 0.3 | 2.0 ± 0.3 |
| methanol | COC(=O)O | 43.2 ± 0.2 | -1.1 ± 0.2 |
| isoprene | CC1=CCOC(=O)C1 | 43.9 ± 0.3 | 1.6 ± 0.3 |
| methyl hydroperoxide | COOC(=O)O | 45.6 ± 0.2 | 4.0 ± 0.2 |
| hydrogen fluoride | O=C(O)F | 46.6 ± 0.3 | 10.6 ± 0.3 |
| hydrogen sulfide | O=C(O)S | 48.7 ± 0.3 | 7.9 ± 0.3 |
| phosphine | O=C(O)P | 61.2 ± 0.3 | 8.2 ± 0.3 |
| trimethylamine | CN(C)CC(=O)O | 72.1 ± 0.5 | 4.4 ± 0.5 |
| trimethylphosphine | CP(C)CC(=O)O | 80.3 ± 0.5 | 5.4 ± 0.5 |